Computed reactions, easiest found (gas phase, no zero-point energy; reactants and products apart; machine-learned potential)

CCC1(O)CCCCO1
* CCC(=O)CCCCO, activation energy 194 ± 2 kJ/mol   ΔE 31 ± 2 kJ/mol
* C/C=C1\CCCCO1.O, activation energy 270 ± 2 kJ/mol   ΔE 91 ± 2 kJ/mol  (loss of water)
* C/C=C(\O)CCCCO, activation energy 315 ± 2 kJ/mol   ΔE 83 ± 2 kJ/mol
* CC/C(O)=C/CCCO, activation energy 317 ± 2 kJ/mol   ΔE 78 ± 2 kJ/mol
* CCCCOC(=O)CC, activation energy 339 ± 2 kJ/mol   ΔE -19 ± 2 kJ/mol
* CC.O=C1CCCCO1, activation energy 353 ± 2 kJ/mol   ΔE 27 ± 2 kJ/mol  (loss of ethane)
* C=CCCC(O)(O)CC, activation energy 360 ± 2 kJ/mol   ΔE 49 ± 2 kJ/mol

C=CC(=S)C=N.CO/N=C(/C)F
* CON1SC(C=N)=CCC1(C)F, activation energy 85 ± 4 kJ/mol   ΔE -94 ± 4 kJ/mol  ([4+2] cycloaddition)
* C=CC(S)(C=N)N(OC)C(=C)F, activation energy 155 ± 4 kJ/mol   ΔE 32 ± 4 kJ/mol  (addition)
* C=CC(S)(C=N)C/C(F)=N/OC, activation energy 176 ± 9 kJ/mol   ΔE -53 ± 4 kJ/mol  (addition)
* C/C(F)=N/OCC/C=C(\S)C=N, activation energy 180 ± 4 kJ/mol   ΔE -113 ± 4 kJ/mol  (addition)
* CO/N=C(\F)CC/C=C(\S)C=N, activation energy 188 ± 4 kJ/mol   ΔE -97 ± 4 kJ/mol  (addition)